Calculated reactions and barriers (gas phase, electronic energies; reactants and products apart; closed-shell steps only; ±0.03 eV)

C[C@@H]1[C@H](Cl)[C:3]1=[CH2:2].N[NH:1]SCS → C[C@@H]1[C@H](Cl)[C@@H:3]1[CH2:2][N:1](N)SCS (addition): broken N1–H4; formed N1–C2, H4–C3; barrier 1.95 eV, reaction energy -1.35 eV

C[C@@H]1[C@H](Cl)[C:3]1=[CH2:2].SCSN[NH2:1] → C[C@@H]1[C@H](Cl)[C@:3]1([NH:1]NSCS)[CH3:2] (addition): broken N1–H4; formed N1–C3, H4–C2; barrier 1.97 eV, reaction energy -1.49 eV

CC1=C(C(O)C([NH:1]C)=[O:2])C1 → CC1=C(C(O)/C(=[N:1]\C)[OH:2])C1 ([1,3] hydrogen shift): broken N1–H3; formed O2–H3; barrier 2.27 eV, reaction energy 0.76 eV

CNC(=O)C([OH:1])[C:2]1=[C:3](C)C1 → CNC(=O)[C@@H]1[O:1][C@@:2]12C[C@H:3]2C (rearrangement): broken O1–H4; formed O1–C2, C3–H4; barrier 2.97 eV, reaction energy -0.16 eV

CN[C:1](=O)[CH:2](O)C1=C(C)[CH2:3]1 → CC1=[CH:3]C/1=[CH:2]\O.CN[CH:1]=O (fragmentation): broken C1–C2, C3–H4; formed C1–H4; barrier 3.24 eV, reaction energy 1.56 eV

CN[C:1](C(O)C1=[C:3](C)[CH2:4]1)=[O:2] → CN[C@H:1]1[C@H](O)C2=[CH:4][C@:3]2(C)[O:2]1 (rearrangement): broken C4–H5; formed C1–H5, O2–C3; barrier 3.41 eV, reaction energy 1.63 eV

CC1=C([CH:3](O)[C:2](=O)[NH:1]C)C1 → CC1=C([CH2:3]O)C1.C[N:1]=[C:2]=O (fragmentation): broken N1–H4, C2–C3; formed C3–H4; barrier 3.87 eV, reaction energy 0.95 eV

CC1=[C:5]([CH:3]([C:2](=O)[NH:1]C)[OH:4])[CH2:6]1 → CC([C:5]#[CH:3])=[CH2:6].C[N:1]=[C:2]=O.[OH2:4] (fragmentation): broken N1–H7, C2–C3, C3–O4, C5–C6; formed O4–H7; barrier 3.98 eV, reaction energy 0.64 eV